Easiest reactions found, calculated (gas phase, no zero-point energy; products apart; closed-shell steps only; ±0.6 kcal/mol)

From CC1(CCl)NCC1=O
* C=N.CC(=C=O)CCl, barrier 56.5 kcal/mol, ΔE 22.5 kcal/mol  (retro-[2+2] cycloaddition)
* C=C=O.CC(=N)CCl, barrier 56.6 kcal/mol, ΔE 12.4 kcal/mol  (retro-[2+2] cycloaddition)
* C/C(=C/Cl)C(=O)CN, barrier 66.3 kcal/mol, ΔE -5.2 kcal/mol
* C[C@@]1(CCl)N2C[C@]21O, barrier 78.2 kcal/mol, ΔE 31.9 kcal/mol
* C=C(CCl)NCC=O, barrier 78.9 kcal/mol, ΔE -0.9 kcal/mol
* CC1(CCl)NC=C1O, barrier 87.9 kcal/mol, ΔE 17.5 kcal/mol  ([1,3] hydrogen shift)

From O[C@]12N[C@H]1N2
* N=CC(=N)O, barrier 8.1 kcal/mol, ΔE -76.9 kcal/mol
* N=CN[C]O, barrier 14.2 kcal/mol, ΔE -44.5 kcal/mol

From C[BH2-]N=[N+]=NCB(O)O
* CBN/N=N/CB(O)O, barrier 14.6 kcal/mol, ΔE -52.0 kcal/mol  ([1,2] hydrogen shift)
* C/[BH-]=N\[NH+]=N\CB(O)O, barrier 34.3 kcal/mol, ΔE -18.8 kcal/mol  ([1,3] hydrogen shift)
* C[BH2-]NN=[N+]=CB(O)O, barrier 47.3 kcal/mol, ΔE -8.3 kcal/mol  ([1,4] hydrogen shift)

From COC(C)(O)N=C(C)C
* CC(=O)N=C(C)C.CO, barrier 43.2 kcal/mol, ΔE 5.0 kcal/mol  (loss of methanol)
* C/C(O)=N/C(C)C.C=O, barrier 47.8 kcal/mol, ΔE 11.9 kcal/mol  (loss of formaldehyde)
* C.COC(=O)N=C(C)C, barrier 80.8 kcal/mol, ΔE -6.5 kcal/mol  (loss of methane)